Computed reactions, easiest found (gas phase, electronic energies; products apart; closed-shell steps only; from a machine-learned potential)

product, reaction energy, barrier (kJ/mol)

Start: CC(=O)CPCc1ccco1
C[C@@]1(O)CPC=C2OC=C[C@@H]21	35 ± 3	198 ± 3
C=PCc1ccco1.CC=O	138 ± 3	275 ± 3

Start: C[C@@H]1S[C@]2(N)S[C@H]12
C/C=C\SC(N)=S	-67 ± 2	135 ± 2
C[C@@H]1S[C@@H]1C(N)=S	-92 ± 2	140 ± 2
CC1CSC(=N)S1	-111 ± 2	370 ± 2

Start: O=C(O)CCP
OC1(O)CCP1	97 ± 2	276 ± 2
O.O=C1CCP1	122 ± 2	309 ± 2
OC1CCPO1	0 ± 2	311 ± 2
OC(O)=CCP	107 ± 2	315 ± 2
CCP.O=C=O	-20 ± 2	324 ± 2
O=CCCPO	31 ± 2	339 ± 2
O=C1CCPO1.[H][H]	53 ± 2	343 ± 2
CCC(=O)OP	-11 ± 2	345 ± 2

Start: C[C@@H]1CC(=C=NS)[Si@@H]1C
C[C@@H]1CC(=C=[NH+][S-])[Si@@H]1C	74 ± 3	219 ± 3

Start: C/C=N\C#CC(=O)CBr
CC1N=C=C=C(CBr)O1	154 ± 3	210 ± 3
C/C=N\C#C/C(O)=C\Br	37 ± 3	267 ± 3
C/C=N\C(=O)C#CCBr	-20 ± 3	297 ± 3
CCN=C=C1C(=O)C1Br	78 ± 3	333 ± 3

Start: COCCC1(C)CC1
C=CC(C)CCOC	-22 ± 1	286 ± 9

Start: O=C1CSN=CO1
O=C=CS/N=C\O	100 ± 2	229 ± 2
OC1=CSN=CO1	92 ± 2	293 ± 2
O=C=CSNC=O	53 ± 2	302 ± 2
O=C1CSN[C]O1	151 ± 2	326 ± 2

Start: C=C(CF)C(C)CO
C/C=C(/C)CF.C=O	75 ± 2	186 ± 2
C[C@@H]1CO[C@@]1(C)CF	13 ± 2	283 ± 2
C[C@@H]1CO[C@]1(C)CF	16 ± 2	284 ± 2
C[C@@H]1[C@@H](O)[C@@]1(C)CF	18 ± 2	294 ± 2
C[C@@H]1COC[C@H]1CF	-37 ± 2	301 ± 2
C[C@@H]1COC[C@@H]1CF	-34 ± 2	302 ± 2
C=C(C)C(=C)CF.O	31 ± 2	304 ± 2
C=C(CC)CF.C=O	79 ± 2	384 ± 2
C=C(CF)C(O)CC	-7 ± 2	435 ± 2